Lowest calculated barriers found (electronic energies, gas phase; relative to separate molecules; products apart, ions in contact; closed-shell steps only; from a machine-learned potential, ±0.5 kcal/mol)

C=C(C)CF.[SiH4]

| product | barrier (kcal/mol) | reaction energy (kcal/mol) |
|---|---|---|
| CC(CF)C[SiH3] | 49.3 | -29.6 |
| CC(C)([SiH3])CF | 54.8 | -28.4 |
| C=C(C)C.F[SiH3] | 58.9 | -51.7 |
| C=C(CF)C[SiH3].[H][H] | 78.5 | 6.0 |

FCc1ccncc1.[SiH4]

| product | barrier (kcal/mol) | reaction energy (kcal/mol) |
|---|---|---|
| FCC1=CCN=CC1[SiH3] | 42.1 | 0.8 |
| FCC1=CC([SiH3])N=CC1 | 44.6 | 1.3 |
| FCC1=CCN([SiH3])C=C1 | 49.9 | -9.5 |
| FCC1C=CN([SiH3])C=C1 | 52.7 | -13.0 |
| FCC1([SiH3])C=CNC=C1 | 60.1 | 0.9 |
| Cc1ccncc1.F[SiH3] | 61.1 | -53.0 |

COCF.[SiH4]

| product | barrier (kcal/mol) | reaction energy (kcal/mol) |
|---|---|---|
| COC.F[SiH3] | 51.1 | -41.8 |
| C[O+](C)[SiH3].[F-] | 68.7 | 27.7 |
| C.FCO[SiH3] | 70.5 | -41.3 |
| CF.CO[SiH3] | 77.0 | -28.3 |

CN(C)C.NC(=O)CF

| product | barrier (kcal/mol) | reaction energy (kcal/mol) |
|---|---|---|
| CN.CN(C)C(=O)CF | 84.8 | 5.2 |